Calculated barriers (gas phase, electronic energies; relative to separate molecules)

From CC(=O)C1CP1.CCCP
* CCC[PH2]1OC1(C)C1CP1, barrier 101 ± 3 kJ/mol  ([2+1] cycloaddition)
* CCCP[C@@](C)(O)[C@@H]1CP1, barrier 175 ± 3 kJ/mol  (addition)
* CCCPO[C@@H](C)[C@@H]1CP1, barrier 258 ± 3 kJ/mol  (addition)
* CCCPO[C@@H](C)[C@H]1CP1, barrier 259 ± 3 kJ/mol  (addition)

---

From C=CC(=C)OC.CO[SiH2]Cl
* CO/C(C)=C/C[SiH](Cl)OC, barrier 138 ± 3 kJ/mol  (addition)
* C/C=C(/C[SiH](Cl)OC)OC, barrier 198 ± 3 kJ/mol  (addition)
* C=CC=C.CO[SiH](Cl)OC, barrier 202 ± 3 kJ/mol
* CO/C(C)=C\C[SiH](Cl)OC, barrier 203 ± 3 kJ/mol  (addition)
* C=C(CC[SiH](Cl)OC)OC, barrier 207 ± 3 kJ/mol  (addition)
* CO/C(C)=C/CCO[SiH2]Cl, barrier 227 ± 9 kJ/mol  (addition)
* C=C[C@@](C)(OC)[Si@@H](Cl)OC, barrier 243 ± 3 kJ/mol  (addition)
* C=CC(CC)(OC)O[SiH2]Cl, barrier 346 ± 3 kJ/mol

---

From CNC(=O)/C(C)=C/OC
* C/N=C(O)\C(C)=C\OC, barrier 195 ± 3 kJ/mol  ([1,3] hydrogen shift)

---

From C=CO.CN(C)[SiH2]Cl
* C=CO[SiH](Cl)N(C)C.[H][H], barrier 141 ± 2 kJ/mol
* CN(C)CC(O)[SiH2]Cl, barrier 189 ± 2 kJ/mol
* C=C.CN(C)[SiH](O)Cl, barrier 219 ± 2 kJ/mol
* C=C(O)[SiH2]N(C)C.Cl, barrier 225 ± 2 kJ/mol
* C[C@@H](O)[Si@@H](Cl)N(C)C, barrier 288 ± 2 kJ/mol  (addition)

---

From C=CC(=C)OC.F[SiH2]Cl
* C/C=C(\C[SiH](F)Cl)OC, barrier 119 ± 3 kJ/mol  (addition)
* CO/C(C)=C/C[SiH](F)Cl, barrier 136 ± 3 kJ/mol  (addition)
* C=C[C@@H](C[Si@H](F)Cl)OC, barrier 156 ± 3 kJ/mol  (addition)
* C=C(OC)[C@@H](C)[Si@@H](F)Cl, barrier 190 ± 3 kJ/mol  (addition)
* C/C=C(/C[SiH](F)Cl)OC, barrier 197 ± 3 kJ/mol  (addition)
* CO/C(C)=C\C[SiH](F)Cl, barrier 202 ± 3 kJ/mol  (addition)

---

From C#[N+][O-].OCC[SiH2]Cl
* C=NO[SiH](Cl)CCO, barrier 82 ± 2 kJ/mol  (addition)
* O/N=C\OCC[SiH2]Cl, barrier 108 ± 2 kJ/mol  (addition)
* OCC[SiH](Cl)/C=N\O, barrier 116 ± 2 kJ/mol  (addition)
* OCC[SiH2]O/N=C\Cl, barrier 122 ± 2 kJ/mol